Easiest reactions found, calculated (gas phase, no zero-point energy; reactants and products apart; closed-shell steps only)

From CCC1=CC[C@H]2C[C@@H]12
→ CCC1=CCCC=C1: activation energy 234 ± 1 kJ/mol, ΔE -46 ± 1 kJ/mol
→ C=C/C=C(\C=C)CC: activation energy 236 ± 8 kJ/mol, ΔE 29 ± 1 kJ/mol
→ CCC1=CCC=CC1: activation energy 246 ± 1 kJ/mol, ΔE -46 ± 1 kJ/mol
→ CCC1=CC(C)C=C1: activation energy 278 ± 1 kJ/mol, ΔE -42 ± 1 kJ/mol
→ CCC1=CC=CCC1: activation energy 288 ± 2 kJ/mol, ΔE -49 ± 1 kJ/mol
→ C=C1CCC=C1CC: activation energy 289 ± 9 kJ/mol, ΔE -45 ± 1 kJ/mol
From BOC(=C)C.COC(C)(C)N
→ BOC(C)(C)NC(C)(C)OC: activation energy 238 ± 3 kJ/mol, ΔE -79 ± 3 kJ/mol
From CCC(Br)OBr
→ BrBr.CCC=O: activation energy 150 ± 9 kJ/mol, ΔE -55 ± 2 kJ/mol
→ CCC([O-])[Br+]Br: activation energy 167 ± 9 kJ/mol, ΔE 165 ± 9 kJ/mol
→ Br.C/C=C\OBr: activation energy 183 ± 2 kJ/mol, ΔE 92 ± 2 kJ/mol
→ CC(Br)COBr: activation energy 291 ± 2 kJ/mol, ΔE 7 ± 2 kJ/mol
From C[C@H]([C@H](C)F)[C@H](N)Cl
→ C[C@@H](C=N)[C@H](C)F.Cl: activation energy 102 ± 2 kJ/mol, ΔE 67 ± 2 kJ/mol
→ C/C(=C\N)C(C)F.Cl: activation energy 129 ± 2 kJ/mol, ΔE 65 ± 2 kJ/mol
→ C=C[C@@H](C)[C@H](N)Cl.F: activation energy 264 ± 2 kJ/mol, ΔE 65 ± 2 kJ/mol
→ C/C(=C/N)C(C)F.Cl: activation energy 315 ± 2 kJ/mol, ΔE 70 ± 2 kJ/mol
From CC/C(=N/C(=O)Cl)C(C)N
→ CCC1=NC(=O)NC1C.Cl: activation energy 48 ± 3 kJ/mol, ΔE -42 ± 3 kJ/mol
→ CCC1=N[C@](O)(Cl)N[C@@H]1C: activation energy 148 ± 3 kJ/mol, ΔE -16 ± 3 kJ/mol
→ CCC(=N)C(C)NC(=O)Cl: activation energy 288 ± 3 kJ/mol, ΔE -44 ± 3 kJ/mol
From CC(C)[C@H]1CC[C@](O)(F)CN1
→ CC(C)C1CCC(=O)CN1.F: activation energy 198 ± 3 kJ/mol, ΔE 52 ± 3 kJ/mol
→ CC(C)C1CCC(O)=CN1.F: activation energy 250 ± 3 kJ/mol, ΔE 84 ± 3 kJ/mol